Hydrogen transfer between molecules: 9 computed examples (gas phase, no zero-point energy; relative to separate molecules; products in contact; closed-shell steps only)

barrier, reaction energy in eV
- N=C1C=NC=N1.ON(Cl)CS → ON(Cl)C[S-].[NH2+]=C1C=NC=N1: 1.14 ± 0.09, +0.34 ± 0.09
- C=CC=C=C=S.CC(O)C(=N)O → C/C=C/C#C[S-].CC(=[OH+])C(=N)O: 1.57 ± 0.10, +1.10 ± 0.09
- C/C=C(/[SiH3])S.NNCCC=S → CCC([SiH3])=[SH+].N[N-]CCC=S: 1.91 ± 0.09, +1.58 ± 0.09
- NC(=O)c1ccco1.[CH2-][S+](C)C → C[S+](C)C.N=C([O-])c1ccco1: 0.26 ± 0.04, +0.01 ± 0.04
- CC(Cl)[N+](=O)[O-].[CH2-][S+](C)C → CC(Cl)=[N+]([O-])[O-].C[S+](C)C: 0.25 ± 0.03, -0.70 ± 0.03
- O=CC1CCC1.[CH2-][S+](C)C → C[S+](C)C.[O-]C=C1CCC1: 0.62 ± 0.03, -0.05 ± 0.03
- N=C1C=NC=N1.ON(Cl)CS → N=C1C=NC=[NH+]1.ON(Cl)C[S-]: 1.31 ± 0.09, +0.90 ± 0.09
- C=CNCO.CSSNC=S → C/C=[NH+]\CO.CSS/N=C\[S-]: 0.77 ± 0.03, +0.14 ± 0.04
- C=C(O)C(=S)Cl.CO/C=N/O → C/C(O)=C(/[S-])Cl.COC=[N+]=O: 1.52 ± 0.03, +1.45 ± 0.09